Computed reactions and their energies (electronic energies, gas phase; reactants and products apart; closed-shell steps only; from a machine-learned potential)

{
  "reactant": "Cc1cnncn1.OC1(F)OCO1",
  "reactions_kcal_mol": [
    {
      "product": "Cc1cnncn1.F.O=C1OCO1",
      "reaction_energy": -5.2,
      "error": 0.9,
      "type": "loss of hydrogen fluoride"
    },
    {
      "product": "Cc1cnncn1.O=C(F)OCO",
      "reaction_energy": -23.3,
      "error": 0.9
    }
  ]
}

* * *

{
  "reactant": "C/C(O)=C(\\C=C\\N)CSN",
  "reactions_kcal_mol": [
    {
      "product": "C=C(/C=C/N)C(C)=O.NS",
      "reaction_energy": 17.1,
      "error": 0.7
    },
    {
      "product": "CC1(O)NSC/C1=C\\CN",
      "reaction_energy": -1.3,
      "error": 0.7
    },
    {
      "product": "NSCC1=C[C@H](N)C[C@@H]1O",
      "reaction_energy": -4.6,
      "error": 0.7
    },
    {
      "product": "C.N/C=C/C(=C=O)CSN",
      "reaction_energy": 22.5,
      "error": 0.7,
      "type": "loss of methane"
    }
  ]
}

* * *

{
  "reactant": "CCC(=C=N)CC",
  "reactions_kcal_mol": [
    {
      "product": "CCC1(C=N)CC1",
      "reaction_energy": -1.6,
      "error": 0.5
    },
    {
      "product": "C=C.CCC#CN",
      "reaction_energy": 38.5,
      "error": 0.5,
      "type": "loss of ethylene"
    },
    {
      "product": "CCC(C#N)CC",
      "reaction_energy": -27.4,
      "error": 0.5
    },
    {
      "product": "CCC1(CC)C=N1",
      "reaction_energy": 15.7,
      "error": 0.5
    },
    {
      "product": "C/C=C(\\C#N)CC.[H][H]",
      "reaction_energy": 5.5,
      "error": 0.5,
      "type": "loss of hydrogen"
    },
    {
      "product": "C/C=C(/C=N)CC",
      "reaction_energy": -10.9,
      "error": 0.5,
      "type": "[1,3] hydrogen shift"
    },
    {
      "product": "C.C=C(C#N)CC",
      "reaction_energy": -6.8,
      "error": 0.5,
      "type": "loss of methane"
    },
    {
      "product": "CCC1=C(N)CC1",
      "reaction_energy": -0.5,
      "error": 0.5
    }
  ]
}

* * *

{
  "reactant": "C[C@H](O)[C@@H]1C=COC1",
  "reactions_kcal_mol": [
    {
      "product": "C[C@H](O)[C@H]1C[C@H]1C=O",
      "reaction_energy": 6.6,
      "error": 0.3,
      "type": "[1,3] shift of a group"
    },
    {
      "product": "C1=COCC1.CC=O",
      "reaction_energy": 16.5,
      "error": 0.3,
      "type": "loss of acetaldehyde"
    }
  ]
}

* * *

{
  "reactant": "C=C1C[C@H](C)O[C@](C)(N)[C@@H]1C",
  "reactions_kcal_mol": [
    {
      "product": "C=C(CC)CC(C)OC(=C)N",
      "reaction_energy": 21.9,
      "error": 0.8
    }
  ]
}

* * *

{
  "reactant": "CCO[C@]1(C)C[C@@H]2CCN21",
  "reactions_kcal_mol": [
    {
      "product": "C=CCC/N=C(/C)OCC",
      "reaction_energy": -21.2,
      "error": 0.7
    },
    {
      "product": "C=C(CC1CCN1)OCC",
      "reaction_energy": -8.0,
      "error": 0.7
    },
    {
      "product": "C1=NCC1.C=C(C)OCC",
      "reaction_energy": 12.2,
      "error": 0.7,
      "type": "retro-[2+2] cycloaddition"
    },
    {
      "product": "C=C.C[C@@]1(O)C[C@@H]2CCN21",
      "reaction_energy": 17.6,
      "error": 0.7,
      "type": "loss of ethylene"
    }
  ]
}